Calculated reactions, lowest barriers found (gas phase, electronic energies; reactants and products apart; machine-learned potential)

reactant: N#CC#CCN.OC1=C(Cl)CC1
product: NCC1=C=C=N[C@@]2(O)CC[C@@]12Cl
barrier: 37.1 ± 2.2 kcal/mol
reaction energy: 18.0 ± 0.9 kcal/mol

reactant: N#CC#CCN.OC1=C(Cl)CC1
product: N=C(C#CCN)C1(O)CC=C1Cl
barrier: 43.4 ± 0.8 kcal/mol
reaction energy: -8.2 ± 0.8 kcal/mol

reactant: C[C@@H]1C[C@@H](F)[C@H](O)C1=N
product: C[C@@H]([C]N)C[C@@H](F)C=O
barrier: 54.2 ± 0.6 kcal/mol
reaction energy: 48.5 ± 0.6 kcal/mol

reactant: C[C@@H]1C[C@@H](F)[C@H](O)C1=N
product: CC1CC=C(O)C1=N.F
barrier: 58.3 ± 0.6 kcal/mol
reaction energy: 2.3 ± 0.6 kcal/mol

reactant: C[C@@H]1C[C@@H](F)[C@H](O)C1=N
product: C[C@@H]1C=C[C@H](O)C1=N.F
barrier: 64.1 ± 0.6 kcal/mol
reaction energy: 13.9 ± 0.7 kcal/mol

reactant: C[C@@H]1C[C@@H](F)[C@H](O)C1=N
product: CC1CC(F)=CC1=N.O
barrier: 80.0 ± 0.6 kcal/mol
reaction energy: 8.3 ± 0.6 kcal/mol

reactant: C[C@@H]1C[C@@H](F)[C@H](O)C1=N
product: CCC[C@@H](F)[C@H](O)C#N
barrier: 98.7 ± 0.6 kcal/mol
reaction energy: 4.5 ± 0.6 kcal/mol

reactant: C[C@@H]1C[C@@H](F)[C@H](O)C1=N
product: CC(CCF)C(=N)C=O
barrier: 100.2 ± 0.6 kcal/mol
reaction energy: 11.9 ± 0.6 kcal/mol